Isomers, calculated energies in kcal/mol (gas phase, no zero-point energy; best shapes found; machine-learned potential)

C=NCC1=NOC1=C  0
C=C=C(CN=C)N=O  16 ± 1
C=NCCC#CN=O  26 ± 1
C=C1/C(=N/[O-])C[N+]1=C  34 ± 2
C#[N+]C/C(C=C)=N\[O-]  39 ± 2

C[Si](C)(C)C1C=CC=C1  0
C[Si](C)(C)/C=C1/C=CC1  31 ± 1
C[Si](C)(C)[C@H]1[C@H]2C=C[C@H]21  53 ± 1
C[C@H]1C=C[C@H]1C=[Si](C)C  64 ± 1
C[Si](C)(C)CC1=CC=C1  65 ± 1

C/C(O)=C/C(=O)S  0
CC(=O)/C=C(\O)S  6 ± 1
CC(=O)CC(O)=S  7 ± 1
CC(O)=C=C(O)S  47 ± 1

COC(=O)/C(O)=C/C(=O)CN(C)C  0
COC(=O)C(=O)/C=C(\O)CN(C)C  1 ± 1
COC(=O)C(=O)CC(=O)CN(C)C  6 ± 1
COC(=O)C(O)=C=C(O)CN(C)C  32 ± 1